Loss of methylamine, calculated barrier and reaction energy (gas phase, no zero-point energy; products apart; closed-shell steps only; machine-learned potential, ±0.6 kcal/mol)

(barrier, reaction energy; kcal/mol)
NCN=C=C=CC(S)CN>>CN.NCN=C=C=CC=S  75.4  23.8
C#C[C@](N)(F)[C@H](N)NC>>C#CC(N)(F)C=N.CN  56.9  22.8
C/C=C(\C(=N)NC)C(C)CC>>C/C=C(\C#N)C(C)CC.CN  65.5  10.0
CC#C[SiH](C)CN>>C=C=C=[SiH]C.CN  88.0  57.2
CNC1(C)CN1C>>C=C1CN1C.CN  69.3  30.5